Lowest calculated barriers found (gas phase, no zero-point energy; relative to separate molecules; products apart, ions in contact; closed-shell steps only; from a machine-learned potential)

C[C@H](C=N)[C@H](Cl)CO
  C[C@@H]1[C@@H](N)OC[C@H]1Cl   barrier 1.89 ± 0.02 eV; ΔE = -0.49 ± 0.02 eV
  C/C(C=N)=C/CO.Cl   barrier 2.21 ± 0.02 eV; ΔE = 0.67 ± 0.02 eV  (loss of hydrogen chloride)
  CC(C=N)/C=C/O.Cl   barrier 2.56 ± 0.02 eV; ΔE = 0.69 ± 0.02 eV  (loss of hydrogen chloride)
  C/C(=C/N)C(Cl)CO   barrier 2.79 ± 0.02 eV; ΔE = -0.08 ± 0.02 eV  ([1,3] hydrogen shift)
  C=C(Cl)C(C)C=N.O   barrier 3.17 ± 0.02 eV; ΔE = 0.52 ± 0.02 eV  (loss of water)
  C=O.CC(C=N)CCl   barrier 4.27 ± 0.02 eV; ΔE = 0.86 ± 0.02 eV  (loss of formaldehyde)
  CCC(Cl)COC=N   barrier 4.44 ± 0.02 eV; ΔE = -0.18 ± 0.02 eV
  C[C@H](C=N)C[C@@H](O)Cl   barrier 4.64 ± 0.03 eV; ΔE = -0.35 ± 0.02 eV

---

N#CC=C1CC1.[C]1OC2CN12
  C1#[N+]/[C-]=C\C2(CC2)N2CC2O1   barrier 1.53 ± 0.03 eV; ΔE = -0.80 ± 0.03 eV

---

C[BH2-][N+]#CC1CCC1
  C[BH-]1[NH+]=C1C1CCC1   barrier 2.03 ± 0.02 eV; ΔE = 0.40 ± 0.02 eV
  C#[N+][BH2-]C.C1=CCC1   barrier 4.03 ± 0.02 eV; ΔE = 1.71 ± 0.02 eV

---

CNCC(=N)OC#CO
  CNCC(=[NH2+])OC#C[O-]   barrier 1.17 ± 0.03 eV; ΔE = -0.19 ± 0.03 eV  ([1,6] hydrogen shift)

---

C#CC1=CCN=C1C
  C#CC1=C(C)N=CC1   barrier 1.28 ± 0.02 eV; ΔE = 0.06 ± 0.02 eV  ([1,5] hydrogen shift)
  C#Cc1cc[nH]c1C   barrier 1.59 ± 0.02 eV; ΔE = -0.54 ± 0.02 eV  ([1,5] hydrogen shift)
  C=C=C=CCN=C=C   barrier 3.19 ± 0.03 eV; ΔE = 2.00 ± 0.02 eV

---

C=CC(C)C(C)(C)CF
  C/C=C/C.C=C(C)CF   barrier 2.57 ± 0.03 eV; ΔE = 0.93 ± 0.03 eV
  C/C=C/C.CC(C)=CF   barrier 2.65 ± 0.03 eV; ΔE = 0.83 ± 0.03 eV
  C/C=C\C.CC(C)=CF   barrier 2.79 ± 0.03 eV; ΔE = 0.88 ± 0.03 eV
  C=CC(C)C(=C)C.CF   barrier 4.00 ± 0.09 eV; ΔE = 1.10 ± 0.03 eV  (loss of fluoromethane)

---

CC1=NC(SS)[SiH2]N1
  CC1=[NH+][SiH2]C(S[S-])N1   barrier 0.64 ± 0.02 eV; ΔE = 0.43 ± 0.02 eV  ([1,4] hydrogen shift)
  CC1=NC(=S)[SiH2]N1.S   barrier 2.79 ± 0.02 eV; ΔE = 0.73 ± 0.02 eV  (loss of hydrogen sulfide)
  C=C1N[SiH2]C(SS)N1   barrier 2.95 ± 0.02 eV; ΔE = 0.47 ± 0.02 eV  ([1,3] hydrogen shift)

---

CCC(C)(N=S)N(C)N
  CC/C(C)=N/[S-].CN=[NH2+]   barrier 0.81 ± 0.09 eV; ΔE = 0.69 ± 0.09 eV  (dissociation)
  C/C(=N\S)N(C)N.C=C   barrier 1.38 ± 0.09 eV; ΔE = 0.04 ± 0.09 eV  (loss of ethylene)

---

ClC1CC=NC1
  C1=CCN=C1.Cl   barrier 2.41 ± 0.02 eV; ΔE = 0.58 ± 0.02 eV  (loss of hydrogen chloride)
  C1=CN=CC1.Cl   barrier 2.50 ± 0.02 eV; ΔE = 0.66 ± 0.02 eV  (loss of hydrogen chloride)
  ClC1C=CN=C1.[H][H]   barrier 3.02 ± 0.02 eV; ΔE = 1.64 ± 0.02 eV  (loss of hydrogen)
  ClC1CCC=N1   barrier 3.09 ± 0.02 eV; ΔE = -0.04 ± 0.02 eV
  ClC1C=NCC1   barrier 3.17 ± 0.02 eV; ΔE = 0.03 ± 0.02 eV
  ClC1C[C]NC1   barrier 3.46 ± 0.02 eV; ΔE = 1.45 ± 0.02 eV  ([1,2] hydrogen shift)
  [C-]#[N+]CC(C)Cl   barrier 3.53 ± 0.02 eV; ΔE = 0.65 ± 0.02 eV
  ClCC1CC=N1   barrier 3.60 ± 0.02 eV; ΔE = 1.02 ± 0.02 eV

---

C=C(CC)C(C)(OC)OC
  C=O.CC/C(C)=C(\C)OC   barrier 2.32 ± 0.02 eV; ΔE = 0.70 ± 0.02 eV  (loss of formaldehyde)
  C=C(CC)C(=C)OC.CO   barrier 2.73 ± 0.02 eV; ΔE = 0.77 ± 0.02 eV  (loss of methanol)
  C=C(C(C)C)C(C)(O)OC   barrier 4.51 ± 0.09 eV; ΔE = -0.49 ± 0.02 eV
  C=C(OC)OC.C=CCC   barrier 4.98 ± 0.02 eV; ΔE = 1.12 ± 0.02 eV

---

CN1N/C1=N/F.N#CC(N)Cl
  CN1N=C1N(F)C(=N)C(N)Cl   barrier 1.28 ± 0.04 eV; ΔE = -0.01 ± 0.03 eV  (addition)

---

CC(C)C/C=C/CC=O
  C=CC.C=CCCC=O   barrier 2.72 ± 0.02 eV; ΔE = 1.12 ± 0.02 eV  (loss of propene)
  CC(C)CC1C=CCO1   barrier 2.83 ± 0.02 eV; ΔE = 0.05 ± 0.02 eV
  C#CCC(C)C.C=CO   barrier 3.13 ± 0.02 eV; ΔE = 1.88 ± 0.02 eV
  CC(C)CC/C=C/C=O   barrier 3.42 ± 0.02 eV; ΔE = -0.14 ± 0.02 eV  ([1,3] hydrogen shift)